Loss of water, calculated (electronic energies, gas phase; products apart; closed-shell steps only; from a machine-learned potential, ±3 kJ/mol)

barrier, reaction energy in kJ/mol
C=CC(O)(CC)CS[SiH2]C | C=C/C(=C\C)CS[SiH2]C.O | 319 | 50
OC1C=C(S)NCC1 | O.SC1=CC=CCN1 | 264 | 53
CCN(O)C(C)ONO | CC/N=C(\C)ONO.O | 332 | -127
C/C(=C(/O)CBr)C(C)O | C/C=C(/C)C(=O)CBr.O | 145 | 24
C=C(CB(N)OC)/N=C\O | O.[C-]#[N+]C(=C)CB(N)OC | 316 | 98
O=C(O)CCC(=O)OC(=O)C[SiH3] | O.O=C=CCC(=O)OC(=O)C[SiH3] | 337 | 170
N[C@@H]1C[C@H](O)CON1 | NC1CC=CON1.O | 315 | 49
C[SiH2]C(C)(O)C(C)C | C/[SiH]=C(\C)C(C)C.O | 287 | 123